Reactions found by calculation (gas phase, electronic energies; products apart; closed-shell steps only; machine-learned potential, ±0.6 kcal/mol)

reactant: CC[CH2:1][CH:2](CC)[NH:3]C
product: CC/[CH:1]=[CH:2]/CC.C[NH2:3]
bonds: broken C1–H4, C2–N3; formed N3–H4
barrier: 72.3 kcal/mol
reaction energy: 17.5 kcal/mol